Lowest calculated barriers found (electronic energies, gas phase; reactants and products apart)

Reactant: N[C@H]1C[C@@H](O)O/C1=N\F
Product: NC(CC=O)C(=O)NF
Reaction energy: 16 ± 3 kJ/mol
Barrier: 201 ± 3 kJ/mol

Reactant: N[C@H]1C[C@@H](O)O/C1=N\F
Product: NC(CC=O)/C(O)=N/F
Reaction energy: 14 ± 3 kJ/mol
Barrier: 213 ± 3 kJ/mol

Reactant: N[C@H]1C[C@@H](O)O/C1=N\F
Product: N.OC1C=C/C(=N/F)O1
Reaction energy: 72 ± 3 kJ/mol
Barrier: 290 ± 3 kJ/mol

Reactant: N[C@H]1C[C@@H](O)O/C1=N\F
Product: O[C@@H]1C[C@@H]2N[C@]2(NF)O1
Reaction energy: 116 ± 3 kJ/mol
Barrier: 309 ± 3 kJ/mol

Reactant: N[C@H]1C[C@@H](O)O/C1=N\F
Product: NC(/C=C/O)C(=O)NF
Reaction energy: 63 ± 3 kJ/mol
Barrier: 309 ± 3 kJ/mol

Reactant: N[C@H]1C[C@@H](O)O/C1=N\F
Product: NC1C=CO/C1=N\F.O
Reaction energy: 99 ± 3 kJ/mol
Barrier: 333 ± 3 kJ/mol

Reactant: N[C@H]1C[C@@H](O)O/C1=N\F
Product: NC1=C(NF)OC(O)C1
Reaction energy: 62 ± 3 kJ/mol
Barrier: 349 ± 3 kJ/mol

Reactant: N[C@H]1C[C@@H](O)O/C1=N\F
Product: CC(N)/C(=N/F)OC=O
Reaction energy: 23 ± 3 kJ/mol
Barrier: 404 ± 3 kJ/mol

Reactant: N[C@H]1C[C@@H](O)O/C1=N\F
Product: CC(O)O/C(C=N)=N\F
Reaction energy: 78 ± 3 kJ/mol
Barrier: 464 ± 3 kJ/mol

---

Reactant: FCC1(F)C2=C1NC2
Product: C=C1C(=N)C1(F)CF
Reaction energy: -206 ± 3 kJ/mol
Barrier: 96 ± 3 kJ/mol

Reactant: FCC1(F)C2=C1NC2
Product: FC[C@]1(F)C2=[NH+][CH-][C@@H]21
Reaction energy: -61 ± 2 kJ/mol
Barrier: 219 ± 2 kJ/mol

---

Reactant: C=CC(=O)C(=N)Br
Product: Br.C=CC(=O)C#N
Reaction energy: 33 ± 2 kJ/mol
Barrier: 183 ± 2 kJ/mol

Reactant: C=CC(=O)C(=N)Br
Product: C=CC(=O)Br.[C-]#[NH+]
Reaction energy: 87 ± 2 kJ/mol
Barrier: 184 ± 2 kJ/mol

Reactant: C=CC(=O)C(=N)Br
Product: C=CC1(O)N=C1Br
Reaction energy: 136 ± 2 kJ/mol
Barrier: 191 ± 9 kJ/mol

Reactant: C=CC(=O)C(=N)Br
Product: N=C(Br)C1=CCO1
Reaction energy: 108 ± 2 kJ/mol
Barrier: 226 ± 2 kJ/mol

Reactant: C=CC(=O)C(=N)Br
Product: [O-]C1=C(Br)[NH2+]C=C1
Reaction energy: 141 ± 2 kJ/mol
Barrier: 311 ± 2 kJ/mol

Reactant: C=CC(=O)C(=N)Br
Product: C=C=C(O)C(=N)Br
Reaction energy: 101 ± 2 kJ/mol
Barrier: 330 ± 2 kJ/mol

Reactant: C=CC(=O)C(=N)Br
Product: CC1N=C(Br)C1=O
Reaction energy: 37 ± 2 kJ/mol
Barrier: 348 ± 2 kJ/mol

Reactant: C=CC(=O)C(=N)Br
Product: O=C1CCN=C1Br
Reaction energy: -54 ± 2 kJ/mol
Barrier: 372 ± 2 kJ/mol

Reactant: C=CC(=O)C(=N)Br
Product: C=CC(=O)/C=N\Br
Reaction energy: 102 ± 2 kJ/mol
Barrier: 394 ± 2 kJ/mol

---

Reactant: C=C1CNCOC1=C
Product: C=NCC(=C)C(C)=O
Reaction energy: -16 ± 2 kJ/mol
Barrier: 195 ± 2 kJ/mol

Reactant: C=C1CNCOC1=C
Product: C=NCC(=C)C(=C)O
Reaction energy: 27 ± 2 kJ/mol
Barrier: 210 ± 2 kJ/mol

Reactant: C=C1CNCOC1=C
Product: C=C=C(C)CNC=O
Reaction energy: -12 ± 2 kJ/mol
Barrier: 248 ± 3 kJ/mol

Reactant: C=C1CNCOC1=C
Product: C=C1OCN2CC12C
Reaction energy: 22 ± 2 kJ/mol
Barrier: 326 ± 2 kJ/mol

---

Reactant: C/N=C/N(C)OC
Product: C/N=C/NC.C=O
Reaction energy: -95 ± 2 kJ/mol
Barrier: 166 ± 2 kJ/mol

Reactant: C/N=C/N(C)OC
Product: C=N/C=N/C.CO
Reaction energy: -53 ± 2 kJ/mol
Barrier: 255 ± 9 kJ/mol

Reactant: C/N=C/N(C)OC
Product: CN=C=NC.CO
Reaction energy: -72 ± 2 kJ/mol
Barrier: 308 ± 2 kJ/mol

---

Reactant: C#CN(N)CF.S=c1occn1Cl
Product: NN([C][C@H]1S[C@@]12OC=CN2Cl)CF
Reaction energy: 30 ± 4 kJ/mol
Barrier: 90 ± 4 kJ/mol

Reactant: C#CN(N)CF.S=c1occn1Cl
Product: C#CN(CF)NC(=S)O/C=C\NCl
Reaction energy: -7 ± 4 kJ/mol
Barrier: 186 ± 4 kJ/mol